Easiest reactions found, calculated (gas phase, no zero-point energy; relative to separate molecules; products apart, ions in contact; closed-shell steps only; machine-learned potential)

product, reaction energy, barrier (kcal/mol)

C=CSC(=O)C(F)S
C=CS[C@@]1(O)S[C@@H]1F	17.3 ± 0.6	32.8 ± 0.6
C=C[SH+]C(=O)C(F)[S-]	42.9 ± 0.6	49.5 ± 0.6
C[C@@H]1SC(=O)[C@@H](F)S1	-20.5 ± 0.6	51.4 ± 2.1
C=CSC(=O)C=S.F	12.9 ± 0.6	52.9 ± 0.6
CC=S.O=C=C(F)S	41.4 ± 0.6	60.9 ± 0.6
C=CS/C(O)=C(\F)S	18.2 ± 0.6	69.5 ± 0.6

CCOP(C#CF)OCC
CC=O.CCOP=C=CF	14.8 ± 0.7	37.2 ± 0.7
CCOP1#CC(F)CCO1	15.1 ± 0.7	63.6 ± 0.7
C=C.CCOP(O)C#CF	19.1 ± 0.7	68.5 ± 0.7

C[C@@]12C[C@@H](CCO1)C2=C=O
C=C1CC(C#CO)CCO1	18.7 ± 0.4	46.9 ± 0.4
CC1=C(C=O)C(CC=O)C1	-6.9 ± 0.4	50.6 ± 0.4
C=CCCOC(C)=C=C=O	8.4 ± 0.5	57.0 ± 2.0
C=C1CC(CCO)C1=C=O	7.0 ± 0.4	67.9 ± 0.4
CC1(C#CO)CC=CCO1	19.2 ± 0.4	72.3 ± 0.4
CC1=CC(CCO)C1=C=O	9.8 ± 0.4	77.1 ± 2.0

COC(C)([O-])CCN=C=S
C=C.COC(C)=O.N#C[S-]	-18.3 ± 0.7	30.4 ± 0.7

CC1(O)CN=CN1
CC(=O)CNC=N	2.4 ± 0.5	47.3 ± 0.5
CC(=O)C/N=C\N	4.2 ± 0.5	48.3 ± 0.5
CC1=NC=NC1.O	10.8 ± 0.5	53.5 ± 0.5
C=C(O)C/N=C\N	15.6 ± 0.5	64.8 ± 0.5
C.OC1=NC=NC1	10.6 ± 0.5	94.3 ± 0.5

BrC1=N[C@@H]2B[C@@H]2C1
BrC1=[N+]=C[BH-]=CC1	-4.8 ± 0.5	2.0 ± 0.5
BC1C=CC(Br)=N1	-18.1 ± 0.5	16.2 ± 0.5
BrC1CC=BC=N1	11.7 ± 0.5	46.9 ± 0.6

C=C(N/C(O)=C/C)N(C)SC
C=C([NH-])[NH+](C)SC.CC=C=O	58.0 ± 0.8	51.2 ± 0.8
C=C(/N=C(\O)CC)N(C)SC	-12.8 ± 0.8	58.2 ± 0.8
C/C=C(O)/N=C(/C)N(C)SC	-4.1 ± 0.8	61.3 ± 0.8
CC#CO.CSN(C)C(C)=N	35.9 ± 0.8	69.3 ± 0.8
CSN(C)[C@@H]1C[C@@H](C)C(=O)N1	-38.0 ± 0.8	75.1 ± 2.1

NP1CC1F.O=C1CCCO1
O=C(CCCO)NP1CC1F	-7.5 ± 0.8	47.7 ± 0.8

N=C(NN)C(=O)C(=O)Cl
N/N=C(/N)C(=O)C(=O)Cl	-2.5 ± 0.6	49.0 ± 0.6
N=C=NN.O=CC(=O)Cl	31.7 ± 0.6	89.9 ± 0.6

FC12CC=C(O1)SCO2
C=O.O=C(F)CC=C=S	-4.6 ± 0.6	31.9 ± 0.6
C=[S+]/C([O-])=C/CC(=O)F	-7.5 ± 0.6	41.4 ± 0.6
F[C@@]12OCS[C@]3(C[C@H]13)O2	17.0 ± 0.7	69.6 ± 0.7

C=CN[C@@H]1OC[C@@]1(C)N=C
C=CN/C=C(\C)N=C.C=O	12.9 ± 0.7	42.3 ± 0.7
C=CNC=O.C=NC(=C)C	-9.7 ± 0.7	46.4 ± 0.7

CCOCC[C@@](C)(N)[C@H](C)F
C=CC(C)(N)CCOCC.F	16.4 ± 0.8	62.0 ± 0.8
C=C.C[C@H](F)[C@](C)(N)CCO	18.4 ± 0.8	72.8 ± 0.8
CCF.CCOCCC(C)=N	18.8 ± 0.8	102.5 ± 0.8